Computed reactions, easiest found (gas phase, no zero-point energy; products apart; from a machine-learned potential)

From C=C1CS[C@@H](O)[C@@H]1Cl

| product | barrier (eV) | reaction energy (eV) | kind |
|---|---|---|---|
| C=C(CS)C(Cl)C=O | 2.02 ± 0.02 | 0.48 ± 0.02 |  |
| C=C1C=C(O)SC1.Cl | 2.56 ± 0.02 | 0.50 ± 0.02 | loss of hydrogen chloride |
| C=C1CSC=C1Cl.O | 2.85 ± 0.02 | 0.39 ± 0.02 | loss of water |
| C=C(CS)/C(Cl)=C/O | 2.96 ± 0.03 | 0.54 ± 0.02 |  |
| C=C(C)C(Cl)C(O)=S | 3.15 ± 0.09 | 0.14 ± 0.02 |  |
| C=C(CCl)CSC=O | 3.98 ± 0.02 | 0.16 ± 0.02 |  |